Calculated barriers for different R in [R]CC(=O)Cl with methanethiol (addition) (gas phase, electronic energies; relative to separate molecules; lowest routes found; from a machine-learned potential, ±0.5 kcal/mol)

R = hydroxymethyl: CS.O=C(Cl)CCO → CSC(O)(Cl)CCO

| R | barrier (kcal/mol) | reaction energy (kcal/mol) |
|---|---|---|
| mercapto | 35 | -6 |
| chloro | 36 | -8 |
| fluoro | 36 | -8 |
| amino | 37 | -6 |
| cyano | 38 | -8 |
| isopropenyl | 39 | -5 |
| methyl | 39 | -4 |
| H | 40 | -5 |
| methoxymethyl | 40 | -8 |
| trimethylsilyl | 41 | -2 |
| tert-butyl | 41 | -1 |
| hydroxymethyl | 41 | -6 |